Lowest calculated barriers found (gas phase, no zero-point energy; reactants and products apart; closed-shell steps only; ±0.6 kcal/mol)

C1O[C@@H]1[C@@H]1CO1.CNCNOC
  CNCN(C[C@H](O)[C@@H]1CO1)OC   reaction energy -32.8 kcal/mol, Ea = 51.6 kcal/mol

C/N=C(\C)CCC(C)C
  C=C(C)C.C=C(C)NC   reaction energy +23.3 kcal/mol, Ea = 58.1 kcal/mol
  CN/C(C)=C\CC(C)C   reaction energy +3.9 kcal/mol, Ea = 68.4 kcal/mol  ([1,3] hydrogen shift)
  C.CN=C=CCC(C)C   reaction energy +28.5 kcal/mol, Ea = 106.8 kcal/mol  (loss of methane)